[1,3] hydrogen shift, calculated barrier and reaction energy (electronic energies, gas phase; closed-shell steps only; from a machine-learned potential)

(barrier, reaction energy; eV)
O/N=C\CCl → O=NCCCl: 3.44 ± 0.02, 0.66 ± 0.02
NCC/C=N/O → NCCCN=O: 3.32 ± 0.02, 0.67 ± 0.02
O/N=C/CCCl → O=NCCCCl: 3.32 ± 0.02, 0.68 ± 0.02
COCC/C(C)=N/O → COCCC(C)N=O: 3.64 ± 0.02, 0.78 ± 0.02
C=C1NC[C@@H](C)[C@@]1(C)[SiH3] → CC1=NC[C@@H](C)[C@@]1(C)[SiH3]: 2.75 ± 0.03, -0.32 ± 0.03
CC(C)(C)C/C(=N\O)S(C)(=O)=O → C=S(=O)(O)/C(CC(C)(C)C)=N/O: 2.82 ± 0.04, 2.00 ± 0.04
CCC[C@@H](C)[C@H](N)S → CCC[C@@H](C)[C@H]([NH3+])[S-]: 1.36 ± 0.02, 0.95 ± 0.02
OC/C(O)=N/O → O/C=C(\O)NO: 3.02 ± 0.02, 0.85 ± 0.02
O=[N+]([O-])C/C([SiH3])=N/O → [O-]/[N+](O)=C/C([SiH3])=N/O: 2.94 ± 0.02, 0.45 ± 0.02
C/C=C(\OC)C(O)=C=CO → C/C=C(OC)/C(O)=C\C=O: 1.85 ± 0.02, -1.14 ± 0.02